Calculated reactions, lowest barriers found (electronic energies, gas phase; relative to separate molecules)

C=COC.COC(=O)/C=C/CC#N
1. COC1=C[C@H](CC#N)C[C@@H](OC)O1; ΔE = -16.1 ± 0.9 kcal/mol   barrier 28.1 ± 0.9 kcal/mol
2. COC1=C[C@H](CC#N)[C@@H](OC)CO1; ΔE = -6.8 ± 0.9 kcal/mol   barrier 41.4 ± 0.9 kcal/mol
3. C=COCC(/C=C(\O)OC)CC#N; ΔE = -0.7 ± 0.9 kcal/mol   barrier 62.6 ± 0.9 kcal/mol
4. COC(=O)[C@H](C)[C@H](CC#N)CC=O; ΔE = -42.3 ± 0.9 kcal/mol   barrier 64.4 ± 0.9 kcal/mol
C=COC.COC(=O)/C=C/F
1. COC1=C[C@H](F)C[C@H](OC)O1; ΔE = -15.8 ± 0.8 kcal/mol   barrier 28.5 ± 0.8 kcal/mol
2. COC1=C[C@H](F)[C@@H](OC)CO1; ΔE = -9.0 ± 0.8 kcal/mol   barrier 40.8 ± 0.8 kcal/mol
3. C=C(OC)C(F)/C=C(\O)OC; ΔE = +0.1 ± 0.8 kcal/mol   barrier 51.8 ± 0.8 kcal/mol
4. COCC(OC)C(=O)/C=C/F; ΔE = +0.7 ± 0.8 kcal/mol   barrier 68.2 ± 0.8 kcal/mol
5. COC(=O)[C@H](CC=O)[C@@H](C)F; ΔE = -43.2 ± 0.8 kcal/mol   barrier 71.2 ± 2.1 kcal/mol
C/C=C/C(=O)OC.C=COC
1. C=CC(CCOC)C(=O)OC; ΔE = -16.2 ± 0.4 kcal/mol   barrier 40.0 ± 0.5 kcal/mol
2. C=C(OC)C(C)/C=C(\O)OC; ΔE = +0.5 ± 0.4 kcal/mol   barrier 53.9 ± 0.5 kcal/mol
3. CCC(/C=C/OC)C(=O)OC; ΔE = -19.5 ± 0.4 kcal/mol   barrier 61.1 ± 2.1 kcal/mol
4. C=COCC(C)/C=C(\O)OC; ΔE = +3.4 ± 0.4 kcal/mol   barrier 67.1 ± 0.4 kcal/mol
C=CC(=O)OC.C=COC
1. COC1=CCCC(OC)O1; ΔE = -15.0 ± 0.4 kcal/mol   barrier 25.1 ± 0.4 kcal/mol
2. COC1=CCC(OC)CO1; ΔE = -6.7 ± 0.4 kcal/mol   barrier 41.3 ± 0.4 kcal/mol
3. C=C=C(OC)OC(C)OC; ΔE = +24.7 ± 0.4 kcal/mol   barrier 57.9 ± 0.4 kcal/mol
4. C=C(OC)O/C(=C\C)OC; ΔE = +7.6 ± 0.4 kcal/mol   barrier 70.3 ± 0.5 kcal/mol
5. C=C(C/C=C(/O)OC)OC; ΔE = +1.2 ± 0.4 kcal/mol   barrier 88.8 ± 0.4 kcal/mol
C=C(C)/C=C\C(=O)OC.C=COC
1. C=C(C)[C@H]1C=C(OC)O[C@H](OC)C1; ΔE = -15.6 ± 0.5 kcal/mol   barrier 34.9 ± 0.5 kcal/mol
C=COC.COC(=O)/C=C/C(C)C
1. COC1=C[C@H](C(C)C)[C@H](OC)CO1; ΔE = -1.6 ± 0.5 kcal/mol   barrier 42.9 ± 0.5 kcal/mol
2. C=C(OC)C(/C=C(\O)OC)C(C)C; ΔE = +3.4 ± 0.5 kcal/mol   barrier 54.2 ± 0.6 kcal/mol
3. COC(CC(C=C=O)C(C)C)OC; ΔE = +1.0 ± 0.5 kcal/mol   barrier 70.1 ± 0.5 kcal/mol